Loss of hydrogen sulfide, calculated reaction energy and barrier (electronic energies, gas phase; products apart; closed-shell steps only; ±0.03 eV)

(reaction energy, barrier; eV)
C/C(=C(/S)C(O)O)C(O)S | C/C(=C/O)C(=S)C(O)O.S | 0.61 | 1.47
C/C(=C(/S)C(O)O)C(O)S | C/C(=C\O)C(=S)C(O)O.S | 0.40 | 1.19
CC(C)(S)/C(O)=C/CN | CC(C)=C(O)/C=C/N.S | 0.82 | 2.87
O/C(=N\CS)C(O)Br | C=NC(=O)C(O)Br.S | 0.72 | 1.25
CCC[C@H](C)[C@@](C)(O)S | CCCC(C)C(C)=O.S | 0.32 | 1.94
CC(C)(S)/C(O)=C/CN | C=C(C)/C(O)=C/CN.S | 0.82 | 2.76